Easiest calculated reactions found for N=C=NCF, by partner (gas phase, electronic energies; reactants and products apart; machine-learned potential, ±0.5 kcal/mol)

hydrogen chloride: N/C(Cl)=N/CF, barrier 15.5 kcal/mol, ΔE -18.0 kcal/mol
hydrogen sulfide: N/C(S)=N/CF, barrier 30.9 kcal/mol, ΔE -21.8 kcal/mol
isoprene: C=C(C)CCC(=N)/N=C\F, barrier 33.3 kcal/mol, ΔE -23.4 kcal/mol
phosphine: C=NC#N.F[PH4], barrier 35.2 kcal/mol, ΔE 16.5 kcal/mol
hydrogen cyanide: N#CN(C=N)CF, barrier 27.7 kcal/mol, ΔE -15.6 kcal/mol
methanol: COC(=N)NCF, barrier 31.0 kcal/mol, ΔE -29.4 kcal/mol